Easiest reactions found, calculated (gas phase, no zero-point energy; relative to separate molecules; ±0.8 kcal/mol)

{"reactant": "C=C=C/C=C/N.C=C=C1OS1", "reactions_kcal_mol": [{"product": "C=C1C=CC(N)C/C1=C1/OS1", "reaction_energy": -75.4, "barrier": 12.0, "type": "[4+2] cycloaddition"}, {"product": "C=C1C=CC(N)C/C1=C1\\OS1", "reaction_energy": -75.5, "barrier": 12.4, "type": "[4+2] cycloaddition"}, {"product": "C=C1C=C[C@@H](N)[C@@]2(OS2)C1=C", "reaction_energy": -86.2, "barrier": 16.3, "type": "[4+2] cycloaddition"}, {"product": "C=C1C=C[C@@H](N)C(=C)[C@@]12OS2", "reaction_energy": -83.1, "barrier": 19.8, "type": "[4+2] cycloaddition"}]}